Isomers by computed energy, eV (gas phase, no zero-point energy; best shapes found; ±0.02 eV)

COC(S)C(=O)S < COC(S)C(O)=S < CO[C@@H]1S[C@@]1(O)S
0.00, 0.07, 0.57

NC(F)CCCPSCF < NC(F)CCPCSCF < NC(F)CC[PH]1(CF)CS1
0.00, 0.50, 1.22